Calculated reactions, lowest barriers found (gas phase, no zero-point energy; reactants and products apart; closed-shell steps only; from a machine-learned potential)

From COC1(C)BN1
* C/[O+]=C(\C)[BH-]=N, ΔE 13.0 ± 0.4 kcal/mol, activation energy 17.2 ± 0.4 kcal/mol  (ring opening)
* COBC(C)=N, ΔE -38.1 ± 0.4 kcal/mol, activation energy 24.4 ± 0.4 kcal/mol
* CBC(=N)OC, ΔE -10.3 ± 0.4 kcal/mol, activation energy 50.0 ± 0.4 kcal/mol
* CC1=NB1.CO, ΔE 12.4 ± 0.4 kcal/mol, activation energy 52.7 ± 0.4 kcal/mol  (loss of methanol)


From C=CCC(C)(C=C)CC
* C=CCC/C=C(\C)CC, ΔE -1.9 ± 0.4 kcal/mol, activation energy 34.7 ± 0.4 kcal/mol  ([3,3] sigmatropic shift)
* C=C/C(C)=C\C.C=CC, ΔE 16.9 ± 0.4 kcal/mol, activation energy 56.1 ± 0.4 kcal/mol  (loss of propene)
* C=CC.C=CC(=C)CC, ΔE 18.3 ± 0.4 kcal/mol, activation energy 56.2 ± 0.4 kcal/mol  (loss of propene)
* C=C.C=CC/C(C)=C\C, ΔE 23.0 ± 0.4 kcal/mol, activation energy 59.6 ± 0.4 kcal/mol  (loss of ethylene)


From O=C1C[C@@H]2P[C@]12F
* C=CPC(F)=C=O, ΔE 9.9 ± 0.5 kcal/mol, activation energy 29.1 ± 0.5 kcal/mol
* O=C1CC(P)=C1F, ΔE -1.9 ± 0.5 kcal/mol, activation energy 43.4 ± 2.1 kcal/mol
* C=C(O)C1(F)C=P1, ΔE 8.9 ± 0.5 kcal/mol, activation energy 64.4 ± 0.5 kcal/mol
* O=CCC1P=C1F, ΔE 10.9 ± 0.5 kcal/mol, activation energy 67.0 ± 0.5 kcal/mol
* F.O=C1CC2P=C12, ΔE 37.0 ± 0.5 kcal/mol, activation energy 72.2 ± 0.5 kcal/mol  (loss of hydrogen fluoride)
* O[C@]12C[C@@H]3P1[C@@]32F, ΔE 23.4 ± 0.5 kcal/mol, activation energy 77.7 ± 0.5 kcal/mol


From CC1(C)CC(=O)C(N=S)C1
* CC(C)(C=C=O)C/C=N\S, ΔE 6.1 ± 2.1 kcal/mol, activation energy 38.9 ± 2.1 kcal/mol
* CC1(C)CC(=O)/C(=N\S)C1, ΔE -19.2 ± 2.1 kcal/mol, activation energy 40.1 ± 2.1 kcal/mol  ([1,3] hydrogen shift)
* CC1(C)CC2=NSOC2C1, ΔE -7.1 ± 2.1 kcal/mol, activation energy 45.2 ± 2.1 kcal/mol
* CC1(C)CC(=O)/C(=[NH+]\[S-])C1, ΔE -10.2 ± 2.1 kcal/mol, activation energy 51.1 ± 2.1 kcal/mol  ([1,2] hydrogen shift)
* CC1(C)CC2=NSC2(O)C1, ΔE 2.1 ± 2.1 kcal/mol, activation energy 68.9 ± 2.1 kcal/mol


From COC1=C(S)SC1N
* CO/C(=C\N)C(=S)S, ΔE -13.9 ± 0.6 kcal/mol, activation energy 9.8 ± 0.6 kcal/mol  (ring opening)


From CCN(SCN)C(C)F
* C=CN(CC)SCN.F, ΔE 16.0 ± 0.6 kcal/mol, activation energy 45.6 ± 0.6 kcal/mol  (loss of hydrogen fluoride)
* CCNC(C)F.NC=S, ΔE -3.4 ± 0.6 kcal/mol, activation energy 59.7 ± 0.6 kcal/mol
* C=C.CC(F)NSCN, ΔE 18.1 ± 0.6 kcal/mol, activation energy 79.2 ± 0.6 kcal/mol  (loss of ethylene)
* C/C=N\SCN.CCF, ΔE 15.0 ± 0.6 kcal/mol, activation energy 91.6 ± 0.6 kcal/mol


From CC(Cl)=C=CO.CNCC1=CC1
* CNCC1=C[C@@H]1[C@H](O)/C=C(/C)Cl, ΔE -38.9 ± 0.8 kcal/mol, activation energy 29.8 ± 0.9 kcal/mol  (addition)


From CCC(C)/C(C)=C/C(C)(C)F
* C=C(C=C(C)C)C(C)CC.F, ΔE 14.0 ± 0.8 kcal/mol, activation energy 55.6 ± 0.8 kcal/mol  (loss of hydrogen fluoride)
* C=C(C)/C=C(\C)C(C)CC.F, ΔE 15.3 ± 0.8 kcal/mol, activation energy 56.7 ± 0.8 kcal/mol  (loss of hydrogen fluoride)
* C/C=C(\C)CC(C)(C)F.C=C, ΔE 23.8 ± 0.8 kcal/mol, activation energy 59.7 ± 0.8 kcal/mol  (loss of ethylene)
* CC[C@@]1(C)[C@H](C)[C@@H]1C(C)(C)F, ΔE 6.7 ± 0.8 kcal/mol, activation energy 79.0 ± 0.8 kcal/mol
* C=C.CC/C(C)=C/C(C)(C)F, ΔE 26.6 ± 0.8 kcal/mol, activation energy 82.0 ± 2.1 kcal/mol  (loss of ethylene)